Lowest calculated barriers found (gas phase, no zero-point energy; relative to separate molecules; ±0.8 kcal/mol)

**C=C(P)CO.Cl[C@]12N=C[C@H]1N2**
  OCC(=P)CN1C[C@H]2N[C@]21Cl   barrier 21.8 kcal/mol, reaction energy -30.3 kcal/mol  (addition)

**C=C1CC1F.C=COSCC**
  CCSOCCCC1=CC1F   barrier 35.6 kcal/mol, reaction energy -21.2 kcal/mol  (addition)
  CCSOC(C)CC1=C(F)C1   barrier 50.7 kcal/mol, reaction energy -11.8 kcal/mol  (addition)